Calculated reaction path (gas phase, electronic energies; ±2 kJ/mol)

CP[C@]12C(=O)[C@H]1[C@@H]2C → C/C=C/C(=C=O)PC

Start (Å)
C -1.640 -1.178 -1.728
P -0.069 -1.315 -0.785
C -0.335 -0.011 0.452
C -1.338 1.042 0.465
O -2.504 1.267 0.289
C -0.004 1.599 0.345
C 0.734 0.683 1.261
C 2.181 0.388 0.955
H -2.517 -1.118 -1.089
H -1.599 -0.285 -2.350
H -1.716 -2.043 -2.386
H -0.440 -2.385 0.061
H 0.425 2.128 -0.494
H 0.519 0.788 2.319
H 2.358 0.350 -0.118
H 2.480 -0.570 1.381
H 2.818 1.160 1.387

Saddle point (Å), 152 kJ/mol above the start
C -1.777 -1.800 -1.640
P -0.280 -1.423 -0.637
C -0.764 0.144 0.031
C -1.462 1.207 0.415
O -2.431 1.903 0.597
C 0.092 1.535 0.229
C 0.962 0.944 1.113
C 2.433 0.848 0.923
H -2.695 -1.669 -1.071
H -1.797 -1.143 -2.508
H -1.711 -2.831 -1.985
H -0.597 -2.260 0.459
H 0.409 2.149 -0.604
H 0.539 0.485 1.997
H 2.776 1.477 0.105
H 2.704 -0.186 0.697
H 2.949 1.121 1.842

Product (Å), -99 kJ/mol from the start
C -2.481 -1.671 -0.951
P -0.928 -1.447 0.008
C -0.707 0.369 -0.029
C -1.804 1.072 -0.230
O -2.803 1.631 -0.433
C 0.601 1.005 0.151
C 1.733 0.355 0.442
C 3.055 1.030 0.615
H -3.307 -1.046 -0.617
H -2.280 -1.465 -2.002
H -2.777 -2.715 -0.860
H -1.498 -1.583 1.295
H 0.630 2.084 0.038
H 1.708 -0.724 0.556
H 2.972 2.104 0.456
H 3.790 0.639 -0.089
H 3.453 0.865 1.617

Bond lengths, start to saddle to product (Å; atoms in order): C3-C7 1.51, 2.19, 2.49; C4-C6 1.45, 1.60, 2.43


O=S1(=O)CCC=C1Cc1ccccc1 → O=S1(O)=C(Cc2ccccc2)C=CC1 ([1,5] hydrogen shift)

Start (Å)
C 0.045 -1.941 2.958
C 0.148 -2.464 1.525
C 0.006 -1.283 0.599
C 0.139 -0.074 1.140
S 0.461 -0.204 2.868
O 1.868 -0.026 3.099
O -0.474 0.590 3.613
C 0.115 1.289 0.517
C -0.114 1.233 -0.967
C 0.966 1.169 -1.847
C 0.757 1.077 -3.218
C -0.537 1.044 -3.726
C -1.620 1.106 -2.856
C -1.408 1.199 -1.485
H 0.729 -2.408 3.662
H -0.975 -1.989 3.333
H -0.625 -3.207 1.332
H 1.110 -2.947 1.352
H -0.156 -1.424 -0.461
H -0.664 1.877 1.008
H 1.064 1.782 0.736
H 1.973 1.194 -1.452
H 1.604 1.034 -3.889
H -0.700 0.975 -4.792
H -2.628 1.086 -3.244
H -2.252 1.250 -0.810

Saddle point (Å), 271 kJ/mol above the start
C -0.138 -1.953 2.888
C 0.374 -2.377 1.509
C 0.053 -1.310 0.610
C -0.054 -0.055 1.167
S 0.496 -0.314 2.768
O 1.979 -0.710 2.649
O 0.268 0.685 3.758
C -0.035 1.311 0.538
C -0.249 1.219 -0.949
C 0.839 1.142 -1.818
C 0.643 1.015 -3.188
C -0.646 0.960 -3.706
C -1.737 1.035 -2.847
C -1.538 1.162 -1.476
H 0.321 -2.436 3.746
H -1.227 -1.908 2.969
H 0.220 -3.401 1.205
H 1.746 -1.638 1.996
H -0.006 -1.449 -0.463
H -0.809 1.936 0.986
H 0.921 1.803 0.738
H 1.843 1.182 -1.416
H 1.496 0.963 -3.851
H -0.800 0.864 -4.771
H -2.742 0.995 -3.243
H -2.387 1.219 -0.808

Product (Å), 207 kJ/mol from the start
C -0.199 -1.974 2.871
C -0.314 -2.410 1.440
C -0.229 -1.368 0.587
C -0.007 -0.054 1.173
S 0.336 -0.275 2.741
O 1.946 -0.388 3.057
O -0.067 0.640 3.767
C 0.103 1.291 0.489
C -0.122 1.167 -0.995
C 0.957 1.080 -1.872
C 0.750 0.930 -3.240
C -0.544 0.863 -3.745
C -1.627 0.948 -2.876
C -1.415 1.099 -1.511
H 0.517 -2.512 3.487
H -1.164 -1.935 3.383
H -0.522 -3.430 1.167
H 2.354 -0.804 2.287
H -0.333 -1.464 -0.484
H -0.632 1.981 0.909
H 1.085 1.738 0.659
H 1.965 1.133 -1.482
H 1.597 0.871 -3.909
H -0.707 0.750 -4.808
H -2.635 0.900 -3.262
H -2.260 1.164 -0.836

Bond lengths, start to saddle to product (Å; atoms in order): C2-H18 1.09, 1.63, 3.23; O6-H18 3.49, 1.16, 0.97


CN(C)C(=O)CCF → C=CC(=O)N(C)C.F (loss of hydrogen fluoride)

Start (Å)
C -1.332 0.582 0.181
C -0.180 -0.040 -0.597
O -0.208 -0.079 -1.817
N 0.848 -0.563 0.122
C 0.928 -0.596 1.565
C 1.987 -1.124 -0.576
C -2.162 1.486 -0.695
F -1.463 2.665 -0.915
H -0.979 1.160 1.033
H -1.963 -0.222 0.569
H 1.269 -1.582 1.880
H -0.038 -0.417 2.021
H 1.638 0.145 1.941
H 2.901 -0.612 -0.271
H 1.837 -1.001 -1.641
H 2.088 -2.184 -0.339
H -2.354 1.029 -1.661
H -3.096 1.750 -0.202

Saddle point (Å), 248 kJ/mol above the start
C 0.952 -0.945 -0.318
C 0.233 -0.049 0.639
O 0.749 0.265 1.703
N -1.013 0.375 0.288
C -1.528 0.366 -1.065
C -1.699 1.276 1.193
C 2.240 -1.355 0.065
F 3.068 -0.191 -1.138
H 1.817 -0.227 -1.058
H 0.398 -1.593 -0.981
H -1.020 -0.368 -1.678
H -1.408 1.346 -1.534
H -2.590 0.124 -1.046
H -1.335 1.110 2.201
H -1.521 2.319 0.921
H -2.770 1.080 1.145
H 2.674 -0.930 0.957
H 2.696 -2.234 -0.361

Product (Å), 35 kJ/mol from the start
C 0.818 -1.297 0.010
C 0.183 -0.217 0.833
O 0.618 0.035 1.948
N -0.892 0.427 0.307
C -1.300 0.399 -1.083
C -1.560 1.425 1.119
C 2.042 -1.725 0.331
F 2.034 0.621 -1.995
H 2.061 0.007 -1.302
H 0.278 -1.753 -0.807
H -0.654 -0.235 -1.676
H -1.241 1.405 -1.500
H -2.330 0.049 -1.170
H -1.272 1.287 2.154
H -1.282 2.432 0.801
H -2.638 1.309 1.010
H 2.561 -1.278 1.167
H 2.519 -2.523 -0.218

Changing bonds at start, saddle and product (Å; atoms numbered as listed): C1-H9 1.09, 1.35, 2.23; C7-F8 1.39, 1.87, 3.30; F8-H9 2.51, 1.25, 0.93